Isomers, calculated energies in kcal/mol (gas phase, electronic energies; best shapes found; ±0.6 kcal/mol)

C=NOC(=O)C(=O)Br < O=C(Br)C12OCN1O2 < O=C=C(Br)OCN=O
0.0, 39.8, 57.2

COC1NC(=O)NO1 < COC1NC(O)=NO1 < COC(N)ON=C=O
0.0, 9.3, 24.9